Lowest calculated barriers found (gas phase, electronic energies; products apart; machine-learned potential, ±0.6 kcal/mol)

product, barrier, reaction energy (kcal/mol)

ON1CC2=C1OCCO2
C=C1OCCO/C1=N\O	16.9	-31.5  (ring opening)
OC12CN=C1OCCO2	36.4	-47.2  ([1,3] shift of a group)
C=C.O=C1CN(O)C1=O	41.7	-11.2  (retro-[4+2] cycloaddition)
ON1CC12[C]OCCO2	52.7	38.6  ([1,2] shift of a group)